Isomers, calculated energies in kcal/mol (gas phase, electronic energies; best shapes found; from a machine-learned potential, ±0.5 kcal/mol)

[NH2+]=CCCO < OC1C[NH2+]C1 < OCC1C[NH2+]1 < [NH3+]CC1CO1 < NCC1C[OH+]1
0.0, 15.3, 16.5, 23.5, 51.1

C[C@]1(Br)C[C@H](N)CN1 < C[C@H]1C[C@H](N)[C@@H](Br)N1 < C[C@H]1C[C@H](N)CN1Br < CC(C)N(Br)CC=N < CC(CC=N)N(C)Br
0.0, 1.5, 26.3, 40.4, 41.4